Substituent effects on [R]C=C=O with trimethylphosphine (addition), calculated (gas phase, no zero-point energy; relative to separate molecules; closed-shell steps only; lowest routes found; from a machine-learned potential)

R = dimethylamino: CN(C)C=C=O.CP(C)C → CN(C)C(C=O)CP(C)C

barrier, reaction energy (eV)
- dimethylamino  1.93 ± 0.09  -1.12 ± 0.03
- fluoro  2.14 ± 0.02  -1.64 ± 0.02
- cyclobutyl  2.50 ± 0.09  -0.87 ± 0.03
- silyl  3.20 ± 0.09  -0.52 ± 0.02
- dihydroxyboryl  3.35 ± 0.03  -0.50 ± 0.03